Calculated relative energies of isomers, eV (electronic energies, gas phase; best shapes found; ±0.03 eV)

CCC1=C(F)C(=O)C=CC1  0.00
C=C(O)C(F)=C1CC=CC1  0.86
O=C1CC2CCC(=C1F)C2  1.17
OC1=CC2CCC(=C1F)C2  1.64
OC1=C(F)C2=CCC(C2)C1  1.91

CC1=C(Cl)C=CC1  0.00
CC1=CC=CC1Cl  0.13
C=C1CC=CC1Cl  0.29
Cl[C@H]1C=C[C@@H]2C[C@H]12  0.53